Isomers, calculated energies in kcal/mol (gas phase, electronic energies; best shapes found; machine-learned potential, ±0.6 kcal/mol)

isomer,energy
C/N=N/C/C(S)=C(\C)S,0.0
CNNCC(=S)C(C)=S,6.2
C=C(S)C(=S)CNNC,10.6
CNNC/C(S)=C1\CS1,19.4
CNNCC1(S)CC1=S,28.8

isomer,energy
C=C/C(COC=O)=N\C,0.0
C=C=C(COCO)N=C,39.2
C=C=C1COCON1C,61.0
C=NOCOCC#CC,66.8

isomer,energy
NC1=NC(Br)=CCCO1,0.0
N=C=N[C@@H](Br)[C@@H]1C[C@H]1O,26.8
NC1=N[C@@H](Br)[C@@H]2C[C@H]2O1,42.2
N=C1N[C@@H](Br)[C@@H]2C[C@H]2O1,43.6
N[C@]1(Br)N=C[C@@H]2C[C@H]2O1,61.0

isomer,energy
FC#C/N=N/C=S,0.0
FC#C/N=N\C=S,5.3
FC#CN1N=CS1,6.2

isomer,energy
CC[SiH]1ONC(=O)O1,0.0
CC1ONC(=O)O[SiH2]1,39.8
CC1ON=C(O)O[SiH2]1,51.8
C[C-]1O[NH2+]C(=O)O[SiH2]1,109.6

isomer,energy
C/N=C(N)/C=C(\C)CO,0.0
CNC(N)=C=C(C)CO,23.1
C[NH2+]C([NH-])=C=C(C)CO,57.6
C[N-]C([NH3+])=C=C(C)CO,64.3